Computed reactions, easiest found (electronic energies, gas phase; reactants and products apart; closed-shell steps only)

# CCN(C)C(F)=S

| product | barrier (kJ/mol) | reaction energy (kJ/mol) | kind |
|---|---|---|---|
| C/N=C(\F)S.C=C | 238 ± 2 | 145 ± 2 | loss of ethylene |
| CCS/C(F)=N/C | 292 ± 2 | 26 ± 2 | [1,3] shift of a group |
| CC/N=C(\F)SC | 301 ± 2 | 23 ± 2 | [1,3] shift of a group |
| CN1CCC1=S.F | 330 ± 2 | 64 ± 2 | loss of hydrogen fluoride |
| C=C.CNC(F)=S | 347 ± 2 | 91 ± 2 | loss of ethylene |
| CCN=C=S.CF | 377 ± 2 | 65 ± 2 | loss of fluoromethane |
| CN1CCC1(F)S | 414 ± 2 | 87 ± 2 |  |

* * *

# BOC/C=N/CN

| product | barrier (kJ/mol) | reaction energy (kJ/mol) | kind |
|---|---|---|---|
| B=O.C=CNCN | 225 ± 2 | -27 ± 2 |  |
| BOCC=N.C=N | 277 ± 2 | 85 ± 2 |  |
| BO/C=C/NCN | 285 ± 2 | 13 ± 2 | [1,3] hydrogen shift |
| BO/C=C\N=C.N | 293 ± 2 | 69 ± 2 | loss of ammonia |

* * *

# CC[C@]1(C)C[C@@]1(O)C=O

| product | barrier (kJ/mol) | reaction energy (kJ/mol) | kind |
|---|---|---|---|
| CCC(C)CC(O)=C=O | 210 ± 2 | 37 ± 2 |  |
| CCC1(C)C=C1C=O.O | 361 ± 2 | 174 ± 2 | loss of water |

* * *

# C[C@]1(F)C[C@@H]2CCN2N1

| product | barrier (kJ/mol) | reaction energy (kJ/mol) | kind |
|---|---|---|---|
| CC1=NN2CCC2C1.F | 175 ± 3 | 33 ± 3 | loss of hydrogen fluoride |

* * *

# BrC1CCSN1.C1=COCOC=1

| product | barrier (kJ/mol) | reaction energy (kJ/mol) | kind |
|---|---|---|---|
| BrC1CCS[NH+]1C1[C-]=COCO1 | 51 ± 4 | 10 ± 4 | addition |
| Br[C@H]1OCOC=C1[C@H]1CCSN1 | 200 ± 4 | -301 ± 4 |  |

* * *

# O/N=C1\CC1S

| product | barrier (kJ/mol) | reaction energy (kJ/mol) | kind |
|---|---|---|---|
| C/C(=C/S)N=O | 176 ± 9 | -61 ± 2 |  |
| O/N=C/CC=S | 209 ± 2 | -88 ± 2 |  |

* * *

# CCCC1=C(N=O)CN1F

| product | barrier (kJ/mol) | reaction energy (kJ/mol) | kind |
|---|---|---|---|
| C=C(N=O)/C(CCC)=N/F | 79 ± 3 | -73 ± 9 | ring opening |
| C[C@H]1C[C@@]12/C(=N\O)CN2F | 189 ± 9 | -31 ± 3 |  |
| CCCC1=[N+](F)[CH-]/C1=N\O | 231 ± 4 | 135 ± 3 | [1,4] hydrogen shift |
| C=C1/C(=N\OCC)CN1F | 275 ± 3 | -26 ± 3 | [1,5] shift of a group |

* * *

# COC1=NC(OC)CNC1

| product | barrier (kJ/mol) | reaction energy (kJ/mol) | kind |
|---|---|---|---|
| C=O.COC1CNCC=N1 | 236 ± 3 | 112 ± 3 | loss of formaldehyde |
| C=C(/N=C/OC)OC.C=N | 280 ± 3 | 145 ± 3 | retro-[4+2] cycloaddition |
| COC1=N[C-](OC)C[NH2+]C1 | 315 ± 3 | 291 ± 3 | hydrogen shift |

* * *

# CCN1OC(C)=C1C

| product | barrier (kJ/mol) | reaction energy (kJ/mol) | kind |
|---|---|---|---|
| CC/N=C(\C)C(C)=O | 81 ± 9 | -234 ± 2 | ring opening |
| CC/N=C(/C)C(C)=O | 99 ± 9 | -214 ± 2 | ring opening |
| C=C.CC1=NOC1C | 215 ± 2 | 62 ± 2 | loss of ethylene |

* * *

# C=C(Cl)C[Si-]=[NH2+].S=CNS

| product | barrier (kJ/mol) | reaction energy (kJ/mol) | kind |
|---|---|---|---|
| C=C(C)Cl.[NH2+]=[Si-]SNC=S | 104 ± 3 | -101 ± 3 |  |
| C=C(C)Cl.N/[Si-]=[N+](\S)C=S | 135 ± 3 | -93 ± 3 |  |

* * *

# C#COC(O)O.N=C(Cl)CCl

| product | barrier (kJ/mol) | reaction energy (kJ/mol) | kind |
|---|---|---|---|
| N=C(CCl)/C(=C\Cl)OC(O)O | 221 ± 3 | -190 ± 3 |  |

* * *

# C=C(NC)C(C)P(C)C

| product | barrier (kJ/mol) | reaction energy (kJ/mol) | kind |
|---|---|---|---|
| C/C=C(\C)NC.C=PC | 195 ± 3 | 130 ± 3 |  |
| C/N=C(/C)C(C)P(C)C | 258 ± 3 | -7 ± 3 | [1,3] hydrogen shift |
| C=C([NH2+]C)[C-](C)P(C)C | 284 ± 3 | 187 ± 3 | [1,3] hydrogen shift |
| C/N=C(\C)C(C)P(C)C | 327 ± 3 | -11 ± 3 |  |
| C=C=NC.CCP(C)C | 432 ± 3 | 124 ± 3 |  |